Computed reactant, transition state and product (electronic energies, gas phase; ±0.6 kcal/mol)

C/C=C/C(CS)CCO → C=S.CC/C=C/CCO

23
reactant, positions in Å
C 1.8 2.6 0.5
C 1.4 1.2 -0.0
C 0.2 0.8 -0.1
C -0.2 -0.6 -0.6
C -1.1 -0.4 -1.9
S -0.2 0.3 -3.3
C -1.0 -1.4 0.4
C -0.2 -1.7 1.6
O -0.9 -2.5 2.6
H 2.3 3.2 -0.2
H 2.5 2.5 1.4
H 0.9 3.1 0.9
H 2.2 0.6 -0.4
H -0.7 1.4 0.3
H 0.7 -1.1 -0.9
H -2.0 0.2 -1.7
H -1.4 -1.4 -2.2
H 0.2 1.4 -2.7
H -1.4 -2.3 -0.0
H -1.9 -0.8 0.7
H 0.2 -0.8 2.1
H 0.7 -2.3 1.4
H -1.7 -2.0 2.9

23
transition state, 43 kcal/mol above the reactant
C 1.7 2.8 -0.2
C 1.4 1.3 -0.6
C 0.3 0.7 0.1
C -0.0 -0.6 -0.2
C -1.0 -0.3 -1.9
S -0.2 0.6 -3.1
C -1.1 -1.3 0.6
C -0.5 -1.9 1.9
O -1.4 -2.7 2.6
H 2.3 3.2 -0.9
H 2.3 2.8 0.7
H 0.8 3.4 -0.0
H 2.2 0.7 -0.8
H -0.4 1.3 0.7
H 0.7 -1.2 -0.7
H -1.9 0.1 -1.5
H -1.0 -1.4 -2.1
H 0.9 1.4 -1.7
H -1.5 -2.2 0.0
H -1.9 -0.7 0.9
H -0.1 -1.1 2.5
H 0.4 -2.6 1.6
H -2.1 -2.1 2.9

23
product, 26 kcal/mol relative to the reactant
C 1.8 2.6 -0.0
C 1.3 1.5 -0.8
C 0.2 0.7 -0.1
C 0.2 -0.6 0.1
C -1.4 -0.4 -2.7
S -0.8 0.5 -3.9
C -0.9 -1.3 0.9
C -0.3 -1.9 2.2
O -1.3 -2.7 2.8
H 2.6 3.2 -0.6
H 2.3 2.3 0.9
H 1.0 3.3 0.2
H 2.1 0.8 -1.1
H -0.6 1.3 0.3
H 1.0 -1.2 -0.2
H -2.1 0.0 -2.1
H -1.1 -1.4 -2.6
H 0.8 1.9 -1.8
H -1.3 -2.1 0.3
H -1.7 -0.6 1.1
H 0.0 -1.1 2.8
H 0.5 -2.6 1.9
H -2.0 -2.1 3.2

Bond lengths, start to saddle to product (Å; atoms in order): C4–C5 1.53, 1.97, 3.30; S6–H18 1.34, 1.90, 3.02; C2–H18 2.90, 1.19, 1.09